Computed barriers and reaction energies (electronic energies, gas phase; ±0.8 kcal/mol)

CC(C)c1cc(CC#N)[nH:1][n:2]1 → CC(C)c1cc(CC#N)[n:1][nH:2]1 ([1,5] hydrogen shift): broken N1-H3; formed N2-H3; ΔE -1.4 kcal/mol, Ea = 50.6 kcal/mol

CC(C)c1c[c:1](CC#N)[nH:2]n1 → CC(C)C1=C[CH:1](CC#N)[N:2]=N1 ([1,5] hydrogen shift): broken N2-H3; formed C1-H3; ΔE +26.0 kcal/mol, Ea = 56.1 kcal/mol

C[CH:2](C)c1cc(CC#N)[nH][n:1]1 → C[C:2](C)=C1C=C(CC#N)N[NH:1]1 ([1,3] hydrogen shift): broken C2-H3; formed N1-H3; ΔE +30.6 kcal/mol, Ea = 88.7 kcal/mol